Computed reactions and their energies (gas phase, no zero-point energy; reactants and products apart; closed-shell steps only; machine-learned potential)

**CC(N)(O)/C(=C\O)CN**

| product | reaction energy (kcal/mol) | kind |
|---|---|---|
| C/C(N)=C(/C=O)CN.O | -3.5 ± 0.6 | loss of water |
| CC(=N)/C(=C\O)CN.O | 2.8 ± 0.6 | loss of water |
| CC(=O)/C(=C\O)CN.N | -0.8 ± 0.6 | loss of ammonia |
| C.NC/C(=C/O)C(N)=O | -17.5 ± 0.6 | loss of methane |
| C.N=C(O)/C(=C\O)CN | 3.6 ± 0.6 | loss of methane |

**CP1CCCOC1**

| product | reaction energy (kcal/mol) | kind |
|---|---|---|
| C=P1(C)CCCO1 | 0.8 ± 0.5 | [1,2] shift of a group |
| C[PH]12COCC1C2 | 57.5 ± 0.5 |  |
| C=CCP(C)CO | 12.1 ± 0.5 |  |
| CP(C)CCC=O | -3.0 ± 0.5 |  |
| CC1CP(C)CO1 | -3.0 ± 0.5 |  |

**C#CC1(C)CN1.C=CC(O)=C=N**

| product | reaction energy (kcal/mol) | kind |
|---|---|---|
| CC1(C2=CC(=N)C(O)=CC2)CN1 | -90.4 ± 0.8 | [4+2] cycloaddition |

**C/C=C\SC(=S)N=O**

| product | reaction energy (kcal/mol) | kind |
|---|---|---|
| CC1C=[S+]C([S-])=NO1 | 3.5 ± 2.1 | ring closure (ring of 6) |
| C=C[C@H]1S[C@]1(S)N=O | 0.5 ± 0.6 |  |
| CC(C=S)C(=S)N=O | 3.0 ± 2.1 | [1,3] shift of a group |
| C/C=C\C(=S)SN=O | -8.2 ± 0.6 |  |

**NCC(F)[SiH3]**

| product | reaction energy (kcal/mol) | kind |
|---|---|---|
| NCC[SiH2]F | -55.5 ± 0.3 |  |
| F.N/C=C\[SiH3] | 1.2 ± 0.4 | loss of hydrogen fluoride |
| FC1CN[SiH2]1.[H][H] | 18.4 ± 0.3 | loss of hydrogen |
| C=C(F)[SiH3].N | 11.9 ± 0.3 | loss of ammonia |
| F.NCC=[SiH2] | 28.2 ± 0.3 | loss of hydrogen fluoride |
| C=N.FC[SiH3] | 25.5 ± 0.3 |  |

**CCC1=CBNC1**

| product | reaction energy (kcal/mol) | kind |
|---|---|---|
| B=NCC(=C)CC | 29.6 ± 0.5 |  |
| CCC1=C[BH2-][NH+]=C1 | 22.1 ± 0.5 | hydrogen shift |
| C=C(/C=B/N)CC | 31.6 ± 0.5 |  |
| CC/C=C1/BNC1 | 28.7 ± 0.5 |  |
| CC/C(C)=C/B=N | 12.2 ± 0.5 |  |

**CC(C)(F)C[C@H](Cl)C[C@H](N)[SiH3]**

| product | reaction energy (kcal/mol) | kind |
|---|---|---|
| CC(C)(F)C/C=C/C(N)[SiH3].Cl | 15.4 ± 0.8 | loss of hydrogen chloride |
| C=C(C)C[C@H](Cl)C[C@H](N)[SiH3].F | 17.3 ± 0.8 | loss of hydrogen fluoride |

**PC1=C2OCCC2=CC1**

| product | reaction energy (kcal/mol) | kind |
|---|---|---|
| PC1=CCC2=C1OCC2 | 3.4 ± 0.6 | [1,5] hydrogen shift |
| PC1C=CC2=C1OCC2 | 4.6 ± 0.6 | [1,5] hydrogen shift |
| C1=C2CCO[C@]23P[C@@H]3C1 | 7.3 ± 0.6 |  |

**CPN1CC1N**

| product | reaction energy (kcal/mol) | kind |
|---|---|---|
| CPNCC=N | -12.9 ± 0.4 |  |
| C/P=N/CCN | -10.3 ± 0.4 |  |
| CP/N=C\CN | -10.8 ± 0.4 |  |
| CP[NH+]1[CH-]C1N | 47.8 ± 0.4 | [1,2] hydrogen shift |
| CN1C(N)P1C | -4.1 ± 0.4 |  |

**CBCC(C)=C=O**

| product | reaction energy (kcal/mol) | kind |
|---|---|---|
| CBCC1=C(O)C1 | 40.3 ± 0.5 |  |

**CONC(F)(F)CO**

| product | reaction energy (kcal/mol) | kind |
|---|---|---|
| CO/N=C(\F)CO.F | 11.5 ± 0.6 | loss of hydrogen fluoride |
| CO/N=C(/F)CO.F | 13.1 ± 0.6 | loss of hydrogen fluoride |
| CON/C(F)=C/O.F | 24.0 ± 0.6 | loss of hydrogen fluoride |
| COC(F)(CO)NF | 13.7 ± 0.6 |  |

**C/N=C1\SNCC=C1S**

| product | reaction energy (kcal/mol) | kind |
|---|---|---|
| C/[NH+]=C1\SNCC=C1[S-] | 6.5 ± 0.6 | [1,4] hydrogen shift |